Lowest calculated barriers found (gas phase, no zero-point energy; closed-shell steps only; ±0.03 eV)

# O=C(/C=C/Cc1ccccc1)OCCl
→ O=C(C/C=C/c1ccccc1)OCCl: ΔE -0.03 eV, barrier 3.38 eV

# C[C@H]1CO[C@H]2CN[C@H]2O1
→ C[C@H](O)CO[C@@H]1C=NC1: ΔE +0.55 eV, barrier 2.70 eV
→ C=N[C@@H]1COC[C@H](C)O1: ΔE -0.30 eV, barrier 3.34 eV